Loss of carbon dioxide, calculated reaction energy and barrier (electronic energies, gas phase; products apart; closed-shell steps only; machine-learned potential)

(reaction energy, barrier; kJ/mol)
CC(=O)O/C=C(/C)CC(=O)O | C=C(C)COC(C)=O.O=C=O | -15 ± 2 | 197 ± 2
C/C(=C/c1ccco1)C(=O)O | C/C=C/c1ccco1.O=C=O | -23 ± 2 | 278 ± 2
C/C(=C\CC(=O)O)C(F)(F)F | C=CC(C)C(F)(F)F.O=C=O | -23 ± 3 | 198 ± 3
C/C(=C/CC#N)C(=O)O | C/C=C/CC#N.O=C=O | -20 ± 3 | 299 ± 3
N=C(CF)OC(=O)F | N=C(F)CF.O=C=O | -63 ± 2 | 175 ± 2
C=C(C)SC(=O)O | C=C(C)S.O=C=O | -24 ± 2 | 170 ± 2
C/C(=C\CC(=O)O)c1ccc(Cl)cc1 | C/C=C(\C)c1ccc(Cl)cc1.O=C=O | -23 ± 4 | 311 ± 4
C/C(=C\CC(=O)O)Oc1ccccc1 | C/C=C(\C)Oc1ccccc1.O=C=O | -22 ± 2 | 317 ± 2
C/C(=C\C(=O)O)CCO | C=C(C)CCO.O=C=O | -19 ± 2 | 280 ± 2
C/C=C/CC(=O)O | C=CCC.O=C=O | -13 ± 1 | 191 ± 1